Calculated reactions (gas phase, no zero-point energy; relative to separate molecules; closed-shell steps only)

C=N[C@@H]1OCN[C@@H]1CN
- C=O.NCC1C=NCN1: barrier 212 ± 3 kJ/mol  (loss of formaldehyde)
- C/N=C\OC/N=C/CN: barrier 230 ± 3 kJ/mol
- C=N[C@H](O)[C@@H](CN)N=C: barrier 231 ± 3 kJ/mol
- C/N=C/C(CN)NC=O: barrier 256 ± 3 kJ/mol

CB[C@@]1(F)CC[C@H](C)O1
- CB1O[C@@H](C)CC[C@H]1F: barrier 88 ± 3 kJ/mol
- C[BH2-][C@H]1C[C@H](C)[O+]=C1F: barrier 181 ± 3 kJ/mol
- CB/C(F)=C/CC(C)O: barrier 365 ± 3 kJ/mol

C[C@@]1(F)N=C(F)[C@@]1(C)P
- C/C(P)=C(F)\N=C(/C)F: barrier 142 ± 3 kJ/mol  (ring opening)
- C/C(F)=N\[C@@]1(F)P[C@@H]1C: barrier 296 ± 3 kJ/mol
- C[C@@]12P[C@]1(F)N[C@@]2(C)F: barrier 297 ± 3 kJ/mol
- C[C@@]12PN([C@@H]1F)[C@@]2(C)F: barrier 358 ± 3 kJ/mol

COBC(C)C.P[SiH]1CC1
- COB(CC[SiH2]P)C(C)C: barrier 156 ± 3 kJ/mol

CB1CC(=O)C1.OC1=CSOO1
- CB1CC(O)(C2SOOC2=O)C1: barrier 14 ± 4 kJ/mol  (addition)

CCC/N=C\Cl.FC1=C(Cl)CN1
- CCCN[C@@H](Cl)[C@]1(Cl)CN=C1F: barrier 102 ± 4 kJ/mol  (addition)
- CCC/N=C\[C@@]1(Cl)CN[C@@]1(F)Cl: barrier 117 ± 4 kJ/mol
- CC/C=N/[C@@H](Cl)[C@]1(Cl)CN[C@H]1F: barrier 129 ± 4 kJ/mol  (addition)
- CC/C=N\[C@@H](Cl)[C@@]1(F)NC[C@@H]1Cl: barrier 146 ± 4 kJ/mol  (addition)
- CC/C=N/[C@@H](Cl)[C@@]1(F)NC[C@@H]1Cl: barrier 166 ± 4 kJ/mol  (addition)
- CCCN(CCl)C1(Cl)CN=C1F: barrier 170 ± 4 kJ/mol  (addition)

COC#CC#CC1=CC1
- CC#CC#CC#COC: barrier 212 ± 2 kJ/mol
- C=CC#CC#CC(C)=O: barrier 254 ± 2 kJ/mol
- COC1=C2C#CCC=C21: barrier 385 ± 3 kJ/mol

OCC[C@@H]1CC[C@@H](O)C1
- C=C[C@@H]1CC[C@@H](O)C1.O: barrier 298 ± 2 kJ/mol  (loss of water)
- O.OCCC1C=CCC1: barrier 301 ± 2 kJ/mol  (loss of water)
- CC(CCO)CCC=O: barrier 353 ± 2 kJ/mol
- CCC(CC=O)CCO: barrier 353 ± 2 kJ/mol
- C=C1CCC(O)C1.CO: barrier 370 ± 9 kJ/mol  (loss of methanol)
- C=O.C[C@@H]1CC[C@@H](O)C1: barrier 388 ± 2 kJ/mol  (loss of formaldehyde)